Computed reactant, transition state and product (gas phase, electronic energies; ±0.7 kcal/mol)

CCC(C=O)(CCF)SC → C=S.CC/C(=C\O)CCF

Start (Å)
C 1.00 -0.21 -2.09
C 0.02 0.64 -1.30
C -0.31 0.13 0.10
C -1.17 1.13 0.84
O -1.33 2.28 0.50
C -0.95 -1.26 0.04
C -1.43 -1.84 1.36
F -1.84 -3.15 1.13
S 1.16 0.01 1.19
C 1.90 1.64 0.96
H 1.93 -0.36 -1.53
H 0.60 -1.20 -2.31
H 1.25 0.27 -3.03
H 0.39 1.66 -1.22
H -0.92 0.72 -1.85
H -1.61 0.77 1.79
H -1.80 -1.21 -0.64
H -0.23 -1.96 -0.38
H -2.28 -1.31 1.78
H -0.63 -1.88 2.11
H 1.17 2.43 1.13
H 2.69 1.71 1.71
H 2.34 1.73 -0.03

Saddle point (Å), 44.4 kcal/mol above the start
C 0.89 -0.27 -2.18
C -0.03 0.64 -1.37
C -0.44 0.11 -0.02
C -0.90 1.02 0.94
O -0.54 2.27 0.91
C -0.91 -1.32 0.01
C -1.50 -1.79 1.32
F -1.80 -3.14 1.20
S 1.42 0.06 1.17
C 1.99 1.62 1.06
H 1.82 -0.46 -1.64
H 0.42 -1.23 -2.39
H 1.13 0.20 -3.13
H 0.43 1.62 -1.25
H -0.95 0.81 -1.93
H -1.43 0.68 1.83
H -1.66 -1.45 -0.78
H -0.08 -1.98 -0.24
H -2.43 -1.28 1.56
H -0.80 -1.68 2.15
H 0.54 2.26 0.88
H 2.22 2.14 1.98
H 2.52 1.93 0.17

Product (Å), 31.6 kcal/mol from the start
C 0.93 -0.37 -2.19
C -0.17 0.56 -1.66
C -0.66 0.18 -0.29
C -0.64 1.02 0.75
O -0.16 2.30 0.76
C -1.21 -1.21 -0.16
C -1.80 -1.55 1.19
F -2.29 -2.85 1.15
S 2.33 -0.23 1.57
C 2.54 1.30 2.03
H 1.77 -0.41 -1.50
H 0.55 -1.38 -2.33
H 1.29 -0.02 -3.16
H 0.22 1.58 -1.68
H -1.01 0.56 -2.36
H -1.00 0.75 1.73
H -1.99 -1.37 -0.92
H -0.43 -1.94 -0.37
H -2.63 -0.89 1.45
H -1.05 -1.51 1.98
H 0.12 2.54 -0.12
H 2.09 1.69 2.94
H 3.13 2.00 1.45

Bond lengths, start to saddle to product (Å; atoms in order): C3-S9 1.84, 2.21, 3.55; C10-H21 1.09, 1.60, 3.46; O5-H21 2.58, 1.08, 0.96